Isomers, calculated energies in kJ/mol (gas phase, no zero-point energy; best shapes found)

N#CC(Br)C(=N)C=N  0
N#C/C(Br)=C(\[NH-])C=[NH2+]  85 ± 9
N#C[C@H](Br)C1=N[C@@H]1N  107 ± 2
N#C/C(Br)=C1\[N-]C1[NH3+]  212 ± 2

---

C=C(Cl)SC(C)=S  0
C[C@]12SC[C@@]1(Cl)S2  9 ± 2
C=C1S[S+]1[C-](C)Cl  129 ± 2